Easiest reactions found, calculated (electronic energies, gas phase; products apart; closed-shell steps only)

product, barrier, reaction energy (eV)

Reactions of CC1=CCCC(C)O1
C=CC.C=CC(C)=O	2.35 ± 0.01	1.31 ± 0.01  (retro-[4+2] cycloaddition)
C=CCCCC(C)=O	2.45 ± 0.01	0.31 ± 0.01
C=CCC/C=C(/C)O	2.97 ± 0.01	0.78 ± 0.01
C/C=C\CCC(C)=O	3.20 ± 0.01	0.26 ± 0.01
C=C=CCCC(C)O	3.62 ± 0.01	1.46 ± 0.01


Reactions of CC/C=N\N
CC/C=[NH+]\[NH-]	2.96 ± 0.02	0.87 ± 0.02  ([1,2] hydrogen shift)
C/C=C\N=N.[H][H]	3.01 ± 0.02	1.58 ± 0.02  (loss of hydrogen)
C.C=CN=N	3.11 ± 0.02	1.00 ± 0.02  (loss of methane)
CC[C]NN	3.46 ± 0.02	1.77 ± 0.02  ([1,2] hydrogen shift)
C#[N+][NH-].CC	3.80 ± 0.02	1.95 ± 0.02  (loss of ethane)
CC.[C-]#[N+]N	3.96 ± 0.02	1.42 ± 0.02  (loss of ethane)


Reactions of CN(N)C(Cl)=C=CCl
CN=N.ClC#CCCl	2.54 ± 0.03	0.96 ± 0.02
C[N+](=N)[C-](Cl)/C=C/Cl	2.82 ± 0.02	-0.30 ± 0.02  ([1,4] hydrogen shift)


Reactions of CCCOC#CN1CC1
C=CC.O=C=CN1CC1	1.50 ± 0.03	-0.56 ± 0.03  (loss of propene)
CCCOC1=C=NCC1	2.19 ± 0.09	-0.21 ± 0.09  ([1,3] shift of a group)
C=CN=C=COCCC	2.82 ± 0.09	-1.38 ± 0.03